Calculated reactions (electronic energies, gas phase; products apart; closed-shell steps only)

reactant: CC([CH2:1]c1ccc(N)o1)=[O:2]
product: C/C(=[CH:1]\c1ccc(N)o1)[OH:2]
bonds: broken C1–H3; formed O2–H3
barrier: 2.80 ± 0.03 eV
reaction energy: 0.33 ± 0.03 eV

reactant: N[c:2]1cc[c:1](CC(=O)[CH3:3])o1
product: N[CH:2]1C=C[C:1]2(CC(=O)[CH2:3]2)O1
bonds: broken C3–H4; formed C1–C3, C2–H4
barrier: 2.85 ± 0.03 eV
reaction energy: 0.90 ± 0.03 eV

reactant: CC(=O)Cc1[cH:1]c[c:3]([NH2:4])[o:2]1
product: CC(=O)CC([CH2:1]C=[C:3]=[NH:4])=[O:2]
bonds: broken O2–C3, N4–H5; formed C1–H5
barrier: 3.80 ± 0.03 eV
reaction energy: 0.97 ± 0.03 eV

reactant: CC(=O)C[c:1]1ccc([NH2:2])o1
product: CC(=O)C[CH:1]1C=CC(=[NH:2])O1
bonds: broken N2–H3; formed C1–H3
barrier: 4.06 ± 0.03 eV
reaction energy: 0.04 ± 0.03 eV

reactant: C[C:2](=O)[CH2:1]c1ccc([NH2:3])o1
product: C1=CC(=[NH:3])OC1=[CH2:1].C[CH:2]=O
bonds: broken C1–C2, N3–H4; formed C2–H4
barrier: 5.23 ± 0.09 eV
reaction energy: 1.09 ± 0.03 eV